Easiest reactions found, calculated (gas phase, no zero-point energy; products apart; closed-shell steps only; ±0.6 kcal/mol)

reaction, barrier, reaction energy (kcal/mol)
CCC(C#N)NOC >> CCC(=N)C#N.CO  57  -21
CCC(C#N)NOC >> C=C.CONC=C=N  74  +57
CCC(C#N)NOC >> CCC(NC#N)OC  84  -32
CCC(C#N)NOC >> CCNC(C#N)OC  88  -25